Calculated reactions, lowest barriers found (gas phase, electronic energies; relative to the pair in contact; products in contact; from a machine-learned potential, ±0.9 kcal/mol)

# C=[N+]([O-])[O-].CC(Br)c1cccs1
- CC(C[N+](=O)[O-])c1cccs1.[Br-]: barrier 12 kcal/mol   ΔE -42 kcal/mol  (substitution at carbon)
- C=[N+]([O-])OC(C)c1cccs1.[Br-]: barrier 13 kcal/mol   ΔE -12 kcal/mol  (substitution at carbon)
- C=[N+]([O-])OC1C=C/C(=C\C)S1.[Br-]: barrier 24 kcal/mol   ΔE 3 kcal/mol
- C=[N+]([O-])OC1C=CS/C1=C/C.[Br-]: barrier 24 kcal/mol   ΔE 13 kcal/mol
- C=Cc1cccs1.C[N+](=O)[O-].[Br-]: barrier 27 kcal/mol   ΔE -26 kcal/mol  (loss of bromide)
- C=N[O-].CC(Br)C1=CC=CS1=O: barrier 57 kcal/mol   ΔE 31 kcal/mol  (substitution at oxygen)